[1,3] hydrogen shift, calculated reaction energy (electronic energies, gas phase; closed-shell steps only)

reaction energy in kcal/mol
NOCC(N)C(=O)Cl>>NOC/C(N)=C(\O)Cl  14.2 ± 0.6
C/C=C(\C)C(=O)/C(O)=N\C>>C/C=C(\C)C(=O)C(=O)NC  -16.7 ± 0.7
CC12CCC(=NC1)N2>>CC12CCC(=N1)NC2  22.6 ± 2.1
CC([O-])(O)CCC#N>>[CH2-]C(O)(O)CCC#N  32.5 ± 0.6
CC([O-])(O)CCF>>[CH2-]C(O)(O)CCF  30.9 ± 0.5
CCC(C)/C(O)=C/CN>>CCC(C)C(=O)CCN  -7.9 ± 0.6
CC(N)NCC(N)=S>>CC(N)N/C=C(/N)S  17.1 ± 0.6
O=C=C1CCC1CO>>O=CC1=C(CO)CC1  -4.2 ± 0.3
CCC1=C(N)C(C)C1>>CC[C@@H]1C[C@@H](C)C1=N  -3.3 ± 0.6
CN(C)[SiH](C)C(=O)C(=O)S>>CN(C)[SiH](C)C(=O)C(O)=S  1.0 ± 0.7
C=C(N/N=C/C)C(O)O>>C/C=N/N=C(/C)C(O)O  -8.9 ± 0.6
COC(=O)CC(C)([O-])O>>CO/C([O-])=C/C(C)(O)O  -2.5 ± 0.4
C#CCCC(C)([O-])O>>C#CCCC([CH2-])(O)O  31.4 ± 0.3
C=C(O)CCSN>>CC(=O)CCSN  -11.4 ± 0.5
CCC(C)(N)N/C=C(/C)F>>CCC(C)([NH3+])[N-]/C=C(/C)F  48.8 ± 0.7
C[N+](=O)C=S(C)(=O)[O-]>>C=[N+](O)C=S(C)(=O)[O-]  20.3 ± 0.6
CC#CCC(C)([O-])O>>C[C-]=C=CC(C)(O)O  13.3 ± 0.3
C=C(C(C)C)N(C)CC>>C=C([C-](C)C)[NH+](C)CC  58.4 ± 0.6
O=C(/C=C/S)CCP>>O=C(CC=S)CCP  3.5 ± 0.6
CC([O-])(O)CCCO>>CC(O)(O)[CH-]CCO  29.3 ± 0.3
CC(=O)NCC(C)([O-])O>>CC(=O)N[CH-]C(C)(O)O  33.7 ± 0.6
CC([O-])(O)CC(N)=O>>CC(O)(O)/C=C(\N)[O-]  18.3 ± 0.6
CNC(=N)C=C(C)C>>C/N=C(/N)C=C(C)C  1.5 ± 0.6
CCC1=C=CCNC1=C=O>>C/C=C1\C=CCNC1=C=O  -39.5 ± 0.7
CP(C)(=O)c1cccc(OC(F)(F)F)c1>>C=P(C)(O)c1cccc(OC(F)(F)F)c1  36.5 ± 1.1